Loss of ethylene: 10 computed examples (electronic energies, gas phase; products apart; closed-shell steps only; machine-learned potential)

barrier, reaction energy in kJ/mol
CC[SiH](Cl)C(C)=N | C=C.CC(=N)[SiH2]Cl | 321 ± 2 | 151 ± 2
CCC(C(C)=N)C(N)=S | C/C(N)=C/C(N)=S.C=C | 225 ± 3 | 86 ± 3
CCN(N)C(=N)OC | C=C.CO/C(N)=N/N | 271 ± 2 | 78 ± 2
C[Si](C)(C)CCOO | C=C.C[Si](C)(C)OO | 173 ± 2 | -14 ± 2
CCO/C(=C/N)SC(C)C | C=C.CC(C)SC(=O)CN | 201 ± 3 | 11 ± 3
BC(SCC)=C(C)C | BC(S)=C(C)C.C=C | 311 ± 9 | 100 ± 2
CCCC1=CC(=O)C1 | C=C.C=C1CC(=O)C1 | 258 ± 1 | 128 ± 1
CCC(C#N)/C(=C\Cl)OC | C=C.CO/C(C=C=N)=C/Cl | 283 ± 3 | 214 ± 3
CCC(C)/C(O)=C(\C)N | C/C=C(/O)C(C)N.C=C | 282 ± 3 | 120 ± 3
BCCC([SiH3])C(=N)CC | BC([SiH3])C(=N)CC.C=C | 192 ± 3 | 88 ± 3